Lowest calculated barriers found (electronic energies, gas phase; reactants and products apart; closed-shell steps only; from a machine-learned potential)

reaction, reaction energy, barrier (eV)
CC(C)(C)COCF -> F.[CH2-]/[O+]=C/C(C)(C)C | 3.04 ± 0.02 | 3.14 ± 0.02
CC(C)(C)COCF -> CC(C)(C)C.O=CF | -0.17 ± 0.02 | 3.67 ± 0.02
CC(C)(C)COCF -> CC(C)(C)C=O.CF | 0.54 ± 0.02 | 3.89 ± 0.03
CC(C)(C)COCF -> C=[O+][CH-]F.CC(C)C | 3.44 ± 0.03 | 4.32 ± 0.09
CCC(=O)C#N.CCc1onnc1Br -> C/C=C1/ON=NC1(Br)C(=N)C(=O)CC | 0.22 ± 0.04 | 1.86 ± 0.04
CCC(=O)C#N.CCc1onnc1Br -> CCC1=C=N[C@@]2(CC)ON=N[C@@]2(Br)O1 | 2.14 ± 0.04 | 2.76 ± 0.04
C=C=C(/N=C1/CC1=C)C(C)=O -> C=C1N=C(C(C)=O)C(=C)C1=C | -3.05 ± 0.03 | 1.44 ± 0.03
CC1=C(C(C)C)C1F -> CC(C)C1=CC1(C)F | 0.06 ± 0.02 | 1.77 ± 0.02
CC1=C(C(C)C)C1F -> CC1=CC1=C(C)C.F | 1.05 ± 0.03 | 2.09 ± 0.02
CC1=C(C(C)C)C1F -> CC(C)=C=C(C)CF | -0.43 ± 0.02 | 3.16 ± 0.09
C[C@@H]1CCC[C@@H]1CF -> C=C1CCCC1C.F | 0.44 ± 0.02 | 2.68 ± 0.02
C[C@@H]1CCC[C@@H]1CF -> C[C@@H]1C[C@H]2C[C@@H]1C2.F | 0.92 ± 0.02 | 3.99 ± 0.03
C[C@@H]1CCC[C@@H]1CF -> CC1(CF)CCCC1 | -0.07 ± 0.02 | 5.62 ± 0.09
CC1(O)BC1.CC1CN=NO1 -> C[C@@H](O)C/N=N\C[C@]1(O)BC1 | -0.43 ± 0.03 | 2.28 ± 0.03